Calculated reaction path (gas phase, electronic energies; machine-learned potential, ±0.6 kcal/mol)

CC(O)COC(F)(F)F → CCC=O.OC(F)(F)F

Reactant (Å):
C -0.441 0.973 0.530
C 0.391 -0.185 0.036
O -1.502 1.237 -0.369
C 0.394 2.230 0.623
O -0.483 -1.331 0.005
C -0.015 -2.387 -0.666
F -0.880 -3.377 -0.545
F 0.153 -2.134 -1.968
F 1.170 -2.803 -0.202
H -0.839 0.715 1.516
H 0.754 0.020 -0.971
H 1.225 -0.392 0.705
H -2.019 0.432 -0.456
H -0.228 3.056 0.956
H 0.805 2.482 -0.353
H 1.212 2.101 1.332

Transition state (Å), 67.5 kcal/mol above it:
C -0.418 0.886 0.890
C 0.588 0.118 0.323
O -1.555 1.048 0.209
C 0.837 2.041 0.500
O -1.125 -1.445 -0.108
C -0.570 -2.215 -0.940
F -1.291 -3.289 -1.326
F -0.212 -1.588 -2.132
F 0.634 -2.735 -0.500
H -0.472 0.995 1.968
H 0.589 -0.043 -0.742
H 1.392 -0.283 0.921
H -1.679 0.148 -0.206
H 0.105 2.833 0.371
H 1.408 1.967 -0.422
H 1.466 2.198 1.366

Product (Å), at -3.1 kcal/mol:
C -0.277 0.749 1.373
C 0.882 0.591 0.443
O -1.394 0.315 1.186
C 1.658 1.895 0.293
O -2.369 -1.499 -0.598
C -1.368 -2.015 -1.294
F -1.799 -3.042 -2.005
F -0.817 -1.130 -2.149
F -0.357 -2.441 -0.515
H -0.074 1.311 2.301
H 0.530 0.209 -0.512
H 1.529 -0.174 0.886
H -2.020 -0.809 0.004
H 1.045 2.665 -0.172
H 2.537 1.744 -0.329
H 1.994 2.267 1.261

Changing bonds at start, saddle and product (Å; atoms numbered as listed): C1-C4 1.51, 1.75, 2.49; C2-O5 1.44, 2.36, 4.00; O3-H13 0.96, 1.00, 1.75; C2-C4 2.49, 1.95, 1.53; O5-H13 2.38, 1.69, 0.98